Calculated reactions and barriers (electronic energies, gas phase; reactants and products apart; from a machine-learned potential)

ClCC1=CC1[NH2:1].NO[C:2](=S)[Br:3] → NO[C:2](=S)[NH:1]C1C=C1CCl.[BrH:3] (exchange): broken N1–H4, C2–Br3; formed N1–C2, H4–Br3; barrier 6 ± 1 kcal/mol, ΔE = -21 ± 1 kcal/mol

C1N=[C:3]=[CH:4]N=[CH:5]1.C[C:1]1=[CH:2]C12NS2 → C[C@:1]12[C@]3(NS3)[C@H:2]1[CH:4]=N[C@H:5]2C[N+]#[C-:3] (two become one): broken C3–C4; formed C1–C5, C2–C4; barrier 16 ± 1 kcal/mol, ΔE = -86 ± 1 kcal/mol

C1=N[CH:4]=[C:3]=NC1.N1SC12C([CH3:1])=[CH:2]2 → C1=N[C@H:4]([C@H:2]2C(=[CH2:1])[C@]23NS3)[CH:3]=NC1 (addition): broken C1–H5; formed C2–C4, H5–C3; barrier 18 ± 2 kcal/mol, ΔE = -72 ± 1 kcal/mol

C=C[C@H:1]1CCC[C@@H:2]1[Br:3] → C=C[C:1]1=[CH:2]CCC1.[BrH:3] (loss of hydrogen bromide): broken C1–H4, C2–Br3; formed Br3–H4; barrier 48 ± 1 kcal/mol, ΔE = +14 ± 1 kcal/mol

C=C[C@H]1CC[CH2:1][C@@H:2]1[Br:3] → C=CC1CC[CH:1]=[CH:2]1.[BrH:3] (loss of hydrogen bromide): broken C1–H4, C2–Br3; formed Br3–H4; barrier 51 ± 1 kcal/mol, ΔE = +20 ± 1 kcal/mol